Isomers, calculated energies in kcal/mol (gas phase, no zero-point energy; best shapes found; ±0.6 kcal/mol)

C[C@@]1(Cl)CN=C[C@@H]1N=O  0.0
CC1(CCl)N=C/C1=N\O  5.0
C/C(CCl)=N/C=C/N=O  10.0
C/C(CCl)=N\C=C/N=O  10.2
C[C@@]1(CCl)N=C[C@@H]1N=O  20.9

---

CC1(N)CC=CS1  0.0
CC(=N)CCC=S  13.0
CC(=N)C/C=C\S  14.6
C=C(N)CCC=S  18.4